Isomers, calculated energies in kcal/mol (gas phase, no zero-point energy; best shapes found)

| isomer | energy |
|---|---|
| CC1(CN)CN=C(O[SiH2]O)S1 | 0 |
| CC1([S-])C[NH2+]CN=C1O[SiH2]O | 20 ± 1 |
| C/[N+](=C1/S[C@]1(C)CN)[Si@H]([O-])O | 22 ± 1 |
| CC(=S)/C(=N\CCN)O[SiH2]O | 22 ± 1 |
| C[C@]1(CN)S[C@@]12NCO[SiH2]O2 | 24 ± 1 |
| C=N[C@]1(O[SiH2]O)S[C@]1(C)CN | 28 ± 1 |
| C=NC(S)(O[SiH2]O)C(=C)CN | 41 ± 1 |

| isomer | energy |
|---|---|
| O=CO/N=C/C=S | 0 |
| S=CC1=NOCO1 | 6 ± 1 |
| O=NC1=CSCO1 | 21 ± 1 |
| O=NC1(C=S)CO1 | 46 ± 1 |
| N=C(C#[S+])OC[O-] | 51 ± 2 |
| C1=C2OCON2S1 | 52 ± 1 |
| [S-]/C=C1/NOC=[O+]1 | 56 ± 2 |

| isomer | energy |
|---|---|
| C=C1CC(=O)C1=C | 0 |
| CC1=C(C=C=O)C1 | 25 ± 1 |
| O=C1CCC2=C1C2 | 34 ± 1 |
| C=C1CC12CC2=O | 43 ± 1 |
| C#CCC1=C(O)C1 | 56 ± 1 |

| isomer | energy |
|---|---|
| N#CC#CC1=CCO[C]1 | 0 |
| N#CC#CC1[C]OC=C1 | 9 ± 1 |
| N#CC#CC1=[C-][O+]=CC1 | 21 ± 1 |